Calculated reaction energies (gas phase, electronic energies; reactants and products apart; from a machine-learned potential, ±0.7 kcal/mol)

N#CCC[C:1](Cl)=[O:2].O[BH2:3] → N#CCC[CH:1](Cl)[O:2][BH:3]O (addition): broken B3-H4; formed C1-H4, O2-B3; ΔE = -46.0 kcal/mol

O=C(Cl)CC[C:1]#[N:2].O[BH2:3] → O=C(Cl)CC/[CH:1]=[N:2]/[BH:3]O (addition): broken B3-H4; formed C1-H4, N2-B3; ΔE = -29.2 kcal/mol

B[OH:3].N#CCC[C:1](=O)[Cl:2] → B[O:3][C:1](=O)CCC#N.[ClH:2] (exchange): broken C1-Cl2, O3-H4; formed C1-O3, Cl2-H4; ΔE = -2.0 kcal/mol

B[OH:3].N#CCC[C:1](Cl)=[O:2] → B[O:3][C:1](Cl)(CCC#N)[OH:2] (addition): broken O3-H4; formed C1-O3, O2-H4; ΔE = -2.4 kcal/mol

---

Cl[C:1](CC1CCC1)=[O:2].O[BH2:3] → O[BH:3][O:2][CH:1](Cl)CC1CCC1 (addition): broken B3-H4; formed C1-H4, O2-B3; ΔE = -44.2 kcal/mol

O=[C:1](CC1CCC1)[Cl:2].O[BH2:3] → O=[CH:1]CC1CCC1.O[BH:3][Cl:2] (exchange): broken C1-Cl2, B3-H4; formed C1-H4, Cl2-B3; ΔE = -25.2 kcal/mol

B[OH:3].Cl[C:1](CC1CCC1)=[O:2] → B[O:3][C:1](Cl)(CC1CCC1)[OH:2] (addition): broken O3-H4; formed C1-O3, O2-H4; ΔE = -1.3 kcal/mol

O=C(Cl)[CH2:1]C1CCC1.O[BH2:2] → O=C(Cl)[CH:1](C1CCC1)[BH:2]O.[H:3][H:4] (exchange): broken C1-H3, B2-H4; formed C1-B2, H3-H4; ΔE = 1.7 kcal/mol